Calculated reactions (electronic energies, gas phase; relative to separate molecules; closed-shell steps only)

C=C[C@H:1]1[O:2][C@H:3]([C@H](C)O)[S:4]1 → C=C[CH:1]=[O:2].CC(O)[CH:3]=[S:4] (retro-[2+2] cycloaddition): broken C1–S4, O2–C3; activation energy 33.2 ± 0.6 kcal/mol

C=C[C@H:1]1[O:2][C@H:3]([C@H](C)O)[S:4]1 → C=C[CH:1]=[S:4].CC(O)[CH:3]=[O:2] (retro-[2+2] cycloaddition): broken C1–O2, C3–S4; activation energy 42.4 ± 0.7 kcal/mol

C=C[C@H]1O[C@H]([C@H:1]([CH3:2])[OH:3])S1 → C=C[C@H]1O[C@H]([CH:1]=[CH2:2])S1.[OH2:3] (loss of water): broken C1–O3, C2–H4; formed O3–H4; activation energy 73.1 ± 0.6 kcal/mol

* * *

CS[C@H:2]1C[C@@H:3]1F.O=CC[PH2:1] → CS[CH:2](C[CH2:3]F)[PH:1]CC=O (two become one): broken P1–H4, C2–C3; formed P1–C2, H4–C3; activation energy 62.4 ± 2.1 kcal/mol

* * *

C[C@H](O)[C@@:1]1(C=O)[O:2][NH:3][S:4]1 → CC(O)[C:1](C=O)=[O:2].[NH:3]=[S:4] (retro-[2+2] cycloaddition): broken C1–S4, O2–N3; activation energy 27.6 ± 0.7 kcal/mol

C[C@@H](O)[C@@:1]1(C=O)SN[O:2]1 → CC(O)/[C:1](C=O)=[S+]/N[O-:2] (ring opening): broken C1–O2; activation energy 39.9 ± 2.1 kcal/mol

C[C@@H]([C@@]1([CH:2]=[O:3])ONS1)[OH:1] → C[C@H]1[C@]2(ONS2)[C@H:2]([OH:3])[O:1]1 (rearrangement): broken O1–H4; formed O1–C2, O3–H4; activation energy 53.2 ± 0.7 kcal/mol

* * *

C[C@@:1]12C(Cl)=C[NH:3]C[C@@H]1[NH:2]2 → C[C:1]1=C(Cl)C=[N:3]CC1[NH2:2] (rearrangement): broken C1–N2, N3–H4; formed N2–H4; activation energy 40.4 ± 0.6 kcal/mol

C[C@:1]12N[C@H:2]1[CH2:3][NH:4]C=C2Cl → C/[C:1](N[CH:2]=[CH2:3])=C(\Cl)C=[NH:4] (rearrangement): broken C1–C2, C3–N4; activation energy 45.2 ± 0.7 kcal/mol

C[C@@:1]12C(Cl)=CNC[C@@H:3]1[NH:2]2 → C[CH:1]1C(Cl)=CNC[C:3]1=[NH:2] (rearrangement): broken C1–N2, C3–H4; formed C1–H4; activation energy 49.3 ± 2.1 kcal/mol

ClC1=CNC[C@H]2[C@:2]1([CH3:1])[NH:3]2 → ClC1=CNCC([NH2:3])[C:2]1=[CH2:1] (rearrangement): broken C1–H4, C2–N3; formed N3–H4; activation energy 54.8 ± 0.7 kcal/mol

C[C@@]12C(Cl)=CN[CH2:3][C@@H:2]1[NH:1]2 → CC1([NH2:1])C(Cl)=CN[CH:3]=[CH:2]1 (rearrangement): broken N1–C2, C3–H4; formed N1–H4; activation energy 66.6 ± 0.7 kcal/mol

C[C@@:1]12C(Cl)=CNC[C@@H:3]1[NH:2]2 → C[C:1]1=[N:2][CH2:3]CNC=C1Cl (rearrangement): broken C1–C3, N2–H4; formed C3–H4; activation energy 69.0 ± 0.6 kcal/mol

* * *

C[C:1](C=N)([NH2:2])[C:3]#CF → C[C:1](C=N)=[NH:2].FC#[CH:3] (fragmentation): broken C1–C3, N2–H4; formed C3–H4; activation energy 68.8 ± 0.6 kcal/mol

CC(C=N)([NH2:1])[C:2]#[C:3]F → CC1(C=N)[NH:1]/[C:2]1=[CH:3]/F (rearrangement): broken N1–H4; formed N1–C2, C3–H4; activation energy 74.3 ± 0.6 kcal/mol

N=C[C:2](C#CF)([CH3:1])[NH2:3] → N=C[C:2](C#CF)=[CH2:1].[NH3:3] (loss of ammonia): broken C1–H4, C2–N3; formed N3–H4; activation energy 78.4 ± 0.6 kcal/mol

C[C:1](C#CF)([NH2:2])[CH:3]=N → C[C:1](C#CF)=[NH:2].N=[CH2:3] (fragmentation): broken C1–C3, N2–H4; formed C3–H4; activation energy 105.7 ± 0.6 kcal/mol

* * *

CC[C:1]1(C)/C(=C/[OH:3])[S:2]1 → CC/[C:1](C)=C(/C=[O:3])[SH:2] (rearrangement): broken C1–S2, O3–H4; formed S2–H4; activation energy 20.7 ± 2.1 kcal/mol

CC[C:1]1(C)/C(=C/O)[S:2]1 → CC/[C:1](C)=C(\C=[OH+])[S-:2] (ring opening): broken C1–S2; activation energy 31.5 ± 2.1 kcal/mol

CCC1(C)/C(=C/[OH:2])[S:1]1 → CCC1(C)/C(=C/[O-:2])[SH+:1]1 ([1,4] hydrogen shift): broken O2–H3; formed S1–H3; activation energy 39.7 ± 0.6 kcal/mol

* * *

CC(/[NH+]=[CH:1]/CO)=[O:2] → CC1=[NH+][CH:1](CO)[O:2]1 (ring closure (ring of 4)): formed C1–O2; activation energy 40.5 ± 0.5 kcal/mol

* * *

CC(F)(Cl)[CH:2]=[CH2:1].CON(C)[OH:3] → CON(C)[O:3][CH2:1][CH2:2]C(C)(F)Cl (addition): broken O3–H4; formed C1–O3, C2–H4; activation energy 49.3 ± 0.8 kcal/mol